Calculated reaction energies (electronic energies, gas phase; reactants and products apart; ±0.6 kcal/mol)

reaction, reaction energy (kcal/mol)
C[C@H](N)/C=C(\F)[C@@H](C)S >> C[C@H](N)C[C@@]1(F)S[C@@H]1C  -4.4
C[C@H](N)/C=C(\F)[C@@H](C)S >> C[C@H](N)C[C@]1(F)S[C@@H]1C  -3.0
C[C@H](N)/C=C(\F)[C@@H](C)S >> C[C@H]([NH3+])/[C-]=C(\F)[C@@H](C)S  60.5
C[C@H](N)/C=C(\F)[C@@H](C)S >> C/C=C(F)\C=C(/C)N.S  12.9
C[C@H](N)/C=C(\F)[C@@H](C)S >> C[C@@H]1N[C@H]1[C@@H](F)[C@@H](C)S  8.7
CC(=O)NC(=C=O)CP(C)C >> C=C(C=O)NC(C)=O.C=PC  19.9
CC(=O)NC(=C=O)CP(C)C >> C=C1[NH2+]C(CP(C)C)=C([O-])O1  34.8
CC(=O)NC(=C=O)CP(C)C >> C.CP(C)CC(=C=O)N=C=O  19.2
CC(=C=O)B(O)O.[SiH4] >> C/C(=C\O[SiH3])B(O)O  -38.0
CC(=C=O)B(O)O.[SiH4] >> CC([SiH3])(C=O)B(O)O  -23.1
CC(=C=O)B(O)O.[SiH4] >> C/C(=C/O[SiH3])B(O)O  -39.5
CC(=C=O)B(O)O.[SiH4] >> CC([SiH3])=C=O.OBO  5.5
CC(=C=O)B(O)O.[SiH4] >> CC(=C=O)B(O)O[SiH3].[H][H]  -16.7
CC(=C=O)B(O)O.[SiH4] >> CC(=C=O)B(O)[SiH3].O  33.3
O=C(CO)C(=O)C1CCC1 >> C=O.O=C=C(O)C1CCC1  45.7
O=C(CO)C(=O)C1CCC1 >> C=CC/C=C(\O)C(=O)CO  1.5
CN/C(=C\CS)CCl >> C=C/C(CCl)=N/C.S  17.9
CN/C(=C\CS)CCl >> C/N=C(\CCl)CCS  -2.5
CN/C(=C\CS)CCl >> CCl.CN=C=CCS  28.7
CCC1C/C1=C(/C)C=C=N >> CC/C=C1/CC(=N)C=C1C  -45.7
CCC1C/C1=C(/C)C=C=N >> CC[C@@H]1C[C@]12N[C]C=C2C  0.7
CCC1C/C1=C(/C)C=C=N >> CC/C=C/C=C(/C)C=C=N  -17.4
CC(=C=O)c1ccco1.P >> CC(P)(C=O)c1ccco1  -23.8
CC(=C=O)c1ccco1.P >> CC(=C=O)C1=CC(P)CO1  -8.2
CC(=C=O)c1ccco1.P >> CC(=C=O)[C@@H]1C=C[C@@H](P)O1  -0.1
CC(=C=O)c1ccco1.P >> CC(C(=O)P)c1ccco1  -25.4
CC(=C=O)c1ccco1.P >> CC(=C=O)C1(P)CC=CO1  -1.7
CC(=C=O)c1ccco1.P >> CC(=C=O)C1=CCC(P)O1  -7.6
CC(=C=O)c1ccco1.P >> CC(=C=O)[C@@H]1OC=C[C@H]1P  -3.4
C#CC(S)Cl.OCCCF >> C=C(OCCCF)C(S)Cl  -36.9